Calculated reactions, lowest barriers found (gas phase, no zero-point energy; products apart; closed-shell steps only)

From COC(O)(C#N)CCC#N

| product | barrier (eV) | reaction energy (eV) |
|---|---|---|
| CO.N#CCCC(=O)C#N | 1.96 ± 0.03 | +0.68 ± 0.03 |
| COC1(C#N)CCC(=N)O1 | 2.81 ± 0.03 | -0.12 ± 0.03 |
| C=O.N#CCCC(O)=C=N | 2.89 ± 0.03 | +1.93 ± 0.03 |


From CC(C)CC(O)(C#N)[Si](C)(C)C

| product | barrier (eV) | reaction energy (eV) |
|---|---|---|
| CC(C)/C=C(\C#N)[Si](C)(C)C.O | 3.01 ± 0.04 | +0.07 ± 0.04 |
| C=CC.CC(O)(C#N)[Si](C)(C)C | 3.99 ± 0.09 | +0.98 ± 0.04 |


From CC(O)(C#N)CCl

| product | barrier (eV) | reaction energy (eV) |
|---|---|---|
| CC(=O)CCl.[C-]#[NH+] | 2.64 ± 0.02 | +1.33 ± 0.02 |
| CC(O)(Cl)CC#N | 2.86 ± 0.02 | -0.26 ± 0.02 |
| CC(Cl)(C#N)CO | 2.93 ± 0.02 | +0.12 ± 0.02 |
| C=C(C#N)CCl.O | 3.21 ± 0.02 | +0.62 ± 0.02 |
| C/C(C#N)=C\Cl.O | 3.22 ± 0.02 | +0.50 ± 0.02 |
| C/C(C#N)=C/Cl.O | 3.25 ± 0.02 | +0.53 ± 0.02 |
| CC(=O)C#N.CCl | 4.17 ± 0.02 | +0.72 ± 0.02 |
| C.N#CC(=O)CCl | 4.70 ± 0.02 | +0.84 ± 0.02 |


From CC(=O)NCC(O)(C#N)c1ccncc1

| product | barrier (eV) | reaction energy (eV) |
|---|---|---|
| CC1=NC[C@@](O)(C#N)[C@H]2C=CN=C[C@@H]2O1 | 3.76 ± 0.05 | +1.98 ± 0.05 |